Calculated reactions (gas phase, no zero-point energy; relative to the pair in contact; closed-shell steps only)

reactant: COC(C)=O.[N-]=[N+]=[N-]
product: COC1(C)[N-]N=NO1
barrier: 35 ± 1 kcal/mol

reactant: COC(C)=O.[N-]=[N+]=[N-]
product: CC(=O)OC/N=N\[NH-]
barrier: 60 ± 1 kcal/mol

reactant: COC(C)=O.[N-]=[N+]=[N-]
product: CC(=O)[O-].CN=[N+]=[N-]
barrier: 62 ± 1 kcal/mol

reactant: COC(C)=O.[N-]=[N+]=[N-]
product: CN=[N+]=[N-].CO[C-]=O
barrier: 68 ± 1 kcal/mol

reactant: CC(=O)CCOC(C)=O.[N-]=[N+]=[N-]
product: C=C([O-])CCOC(C)=O.[N-]=[N+]=N
barrier: 25 ± 1 kcal/mol

reactant: CC(=O)CCOC(C)=O.[N-]=[N+]=[N-]
product: CC(=O)OCCC1(C)[N-]N=NO1
barrier: 33 ± 1 kcal/mol

reactant: CC(=O)CCOC(C)=O.[N-]=[N+]=[N-]
product: CC(=O)CCOC1(C)[N-]N=NO1
barrier: 40 ± 1 kcal/mol

reactant: COC(=O)COC(F)(F)F.[BH4-]
product: B.COC(C)=O.[O-]C(F)(F)F
barrier: 18 ± 1 kcal/mol

reactant: COC(=O)COC(F)(F)F.[BH4-]
product: [BH3-]C(O)(COC(F)(F)F)OC
barrier: 45 ± 1 kcal/mol

reactant: COC(=O)COC(F)(F)F.[BH4-]
product: B.O=C(O)COC(F)(F)F.[CH3-]
barrier: 70 ± 2 kcal/mol

reactant: CC(=O)OCOC(C)=O.[Br-]
product: C=O.CC(=O)Br.CC(=O)[O-]
barrier: 40 ± 1 kcal/mol

reactant: CC(=O)OCOC(C)=O.[Br-]
product: CC(=O)OCBr.CC(=O)[O-]
barrier: 55 ± 1 kcal/mol

reactant: C=CCCOC(C)=O.[Br-]
product: C=CCCBr.CC(=O)[O-]
barrier: 29 ± 1 kcal/mol

reactant: C=CCCOC(C)=O.[Br-]
product: Br.C=CC=C.CC(=O)[O-]
barrier: 43 ± 1 kcal/mol

reactant: CC(=O)OCS(C)(=O)=O.[Br-]
product: CBr.CC(=O)OCS(=O)[O-]
barrier: 41 ± 1 kcal/mol

reactant: CC(=O)OCS(C)(=O)=O.[Br-]
product: CC(=O)OCBr.CS(=O)[O-]
barrier: 43 ± 1 kcal/mol

reactant: CC(=O)OCS(C)(=O)=O.[Br-]
product: CC(=O)[O-].CS(=O)(=O)CBr
barrier: 67 ± 1 kcal/mol

reactant: COC(=O)CCC#N.[Br-]
product: CBr.N#CCCC(=O)[O-]
barrier: 20 ± 1 kcal/mol

reactant: COC(=O)CCC#N.[Br-]
product: COC(=O)CCBr.[C-]#N
barrier: 50 ± 1 kcal/mol

reactant: COC(=O)CCC#N.[Br-]
product: C#N.C=CC(=O)OC.[Br-]
barrier: 63 ± 1 kcal/mol

reactant: CC(=O)COC(C)=O.[Br-]
product: CC(=O)CBr.CC(=O)[O-]
barrier: 60 ± 1 kcal/mol